Easiest reactions found, calculated (electronic energies, gas phase; relative to separate molecules; products apart, ions in contact; closed-shell steps only; from a machine-learned potential)

**C=C/N=C/C1(Cl)C=NCC=N1**

| product | barrier (kJ/mol) | reaction energy (kJ/mol) |
|---|---|---|
| C=C/N=C/c1cnccn1.Cl | 107 ± 3 | -71 ± 3 |
| C#N.C=C/N=C/C(Cl)=C/N=C | 237 ± 3 | 100 ± 3 |
| C=C/N=C/C1(Cl)C=NC[C]N1 | 347 ± 3 | 147 ± 3 |

**CC1=CPC2=P(N)=C12**

| product | barrier (kJ/mol) | reaction energy (kJ/mol) |
|---|---|---|
| CC1=CP=C/C1=P/N | 89 ± 2 | -129 ± 2 |
| CC1=C2C(=PC1)P2N | 95 ± 2 | 19 ± 2 |
| CC1=CP=C/C1=P\N | 98 ± 2 | -133 ± 2 |
| CC1=C[PH]#C/C1=P\N | 124 ± 2 | 95 ± 2 |

**N#CN1[C]C(=N)NC1**

| product | barrier (kJ/mol) | reaction energy (kJ/mol) |
|---|---|---|
| N#CN1[C]C(N)=NC1 | 209 ± 2 | -46 ± 2 |
| N#CN1[C@H]2C(=N)N[C@H]21 | 272 ± 2 | -6 ± 2 |
| N#CN1CN2C(=N)C12 | 314 ± 2 | 84 ± 2 |
| CN=C=N.[C-]#[N+]C#N | 330 ± 2 | 25 ± 2 |

**CC(=C=N)NN.CC1=C(Br)[SiH2]1**

| product | barrier (kJ/mol) | reaction energy (kJ/mol) |
|---|---|---|
| C[C@@](C#N)(NN)[C@@]1(C)[SiH2][C@@H]1Br | 68 ± 3 | -211 ± 3 |
| C/C(=N/N)C(=N)[C@]1(C)[SiH2][C@H]1Br | 87 ± 3 | -204 ± 3 |
| C=C(NN)C(=N)[C@]1(C)[SiH2][C@H]1Br | 133 ± 3 | -163 ± 3 |
| CC(=C=N)N(N)[C@]1(C)[SiH2][C@H]1Br | 164 ± 3 | -74 ± 3 |
| C=C1[SiH2][C@]1(Br)C(=N)[C@@H](C)NN | 186 ± 3 | -116 ± 3 |

**NC1CCC=C1O[SiH3]**

| product | barrier (kJ/mol) | reaction energy (kJ/mol) |
|---|---|---|
| C1=C2O[SiH2]NC2CC1.[H][H] | 194 ± 2 | 10 ± 2 |
| N.[SiH3]OC1=CCC=C1 | 267 ± 2 | 52 ± 2 |
| [SiH3]O[C@]12CCC[C@H]1N2 | 311 ± 2 | 35 ± 2 |
| C=C/C(O[SiH3])=C(\C)N | 376 ± 3 | 38 ± 2 |
| CC/C=C(\C=N)O[SiH3] | 425 ± 2 | 43 ± 2 |

**N#CC/C=C/[N+](=O)[O-]**

| product | barrier (kJ/mol) | reaction energy (kJ/mol) |
|---|---|---|
| N#CC/C=C/ON=O | 259 ± 2 | 1 ± 2 |
| N#CCC=C=[N+]([O-])O | 264 ± 2 | 165 ± 2 |
| N#C/C=C/C=[N+](/[O-])O | 321 ± 2 | 23 ± 2 |
| C1#[N+]C=CC1.O=N[O-] | 386 ± 9 | 303 ± 9 |
| C=C/C=[N+](/[O-])OC#N | 414 ± 9 | 129 ± 2 |

**O=[N+]([O-])/C=C\CF**

| product | barrier (kJ/mol) | reaction energy (kJ/mol) |
|---|---|---|
| [O-]/[N+](O)=C/C=C/F | 169 ± 2 | 29 ± 2 |
| [O-][N+](O)=C=CCF | 273 ± 2 | 163 ± 2 |
| O=NO/C=C\CF | 275 ± 2 | -3 ± 2 |

**O=[N+]([O-])/C=C\CCl**

| product | barrier (kJ/mol) | reaction energy (kJ/mol) |
|---|---|---|
| [O-]/[N+](O)=C/C=C/Cl | 160 ± 2 | 25 ± 2 |
| O=[N+]1C=CCO1.[Cl-] | 184 ± 2 | 177 ± 2 |
| [O-][N+]1=CC(CCl)O1 | 207 ± 2 | 70 ± 2 |
| O=NO/C=C\CCl | 265 ± 2 | -10 ± 2 |
| [O-][N+](O)=C=CCCl | 270 ± 2 | 168 ± 2 |

**O=[N+]([O-])/C=C/C(F)F**

| product | barrier (kJ/mol) | reaction energy (kJ/mol) |
|---|---|---|
| O=NO/C=C/C(F)F | 246 ± 2 | -12 ± 2 |
| C#CC(F)F.O=NO | 257 ± 2 | 135 ± 2 |
| [O-][N+](O)=C=CC(F)F | 259 ± 2 | 159 ± 2 |
| [O-]/[N+](O)=C/C=C(F)F | 339 ± 2 | 41 ± 2 |

**CC(C)(C)/C=C/[N+](=O)[O-]**

| product | barrier (kJ/mol) | reaction energy (kJ/mol) |
|---|---|---|
| CC(C)(C)C1C=[N+]([O-])O1 | 201 ± 3 | 79 ± 3 |
| CC1(C)CC1/C=[N+](/[O-])O | 254 ± 3 | 79 ± 3 |
| C#CC(C)(C)C.O=NO | 259 ± 3 | 127 ± 3 |
| CC(C)(C)C=C=[N+]([O-])O | 267 ± 3 | 159 ± 3 |
| CC(C)(C)/C=C/ON=O | 286 ± 3 | 9 ± 3 |

**CC/C=C/[N+](=O)[O-]**

| product | barrier (kJ/mol) | reaction energy (kJ/mol) |
|---|---|---|
| CC/C=C/ON=O | 259 ± 2 | 8 ± 2 |
| C#CCC.O=NO | 259 ± 2 | 126 ± 2 |
| [O-]/[N+](O)=C/C1CC1 | 265 ± 2 | 84 ± 2 |
| CCC=C=[N+]([O-])O | 267 ± 2 | 161 ± 2 |
| C/C=C\C=[N+](\[O-])O | 299 ± 2 | 36 ± 2 |
| C/C=C/C=[N+](\[O-])O | 360 ± 2 | 27 ± 2 |

**O=[N+]([O-])/C=C/C1CCC1**

| product | barrier (kJ/mol) | reaction energy (kJ/mol) |
|---|---|---|
| O=NO/C=C/C1CCC1 | 262 ± 3 | 7 ± 3 |
| C#CC1CCC1.O=NO | 263 ± 3 | 126 ± 3 |
| [O-][N+](O)=C=CC1CCC1 | 271 ± 3 | 168 ± 3 |
| [O-][N+]1=C[C@H]2C[C@H]2CCO1 | 461 ± 9 | 36 ± 3 |